Easiest reactions found, calculated (gas phase, electronic energies; reactants and products apart; closed-shell steps only)

reaction, barrier, reaction energy (kJ/mol)
Cc1ccc(/C=C/S)cc1>>Cc1ccc(CC=S)cc1  239 ± 3  8 ± 3
C[C@]12C[C@H]1CC[C@@H]2O>>C[C@@]12CCCC[C@@H]1O2  295 ± 1  -6 ± 1
C[C@]12C[C@H]1CC[C@@H]2O>>CC1=C(O)CCC1C  323 ± 8  -45 ± 1
C[C@]12C[C@H]1CC[C@@H]2O>>C=C1CCCCC1O  340 ± 8  -36 ± 1
C[C@]12C[C@H]1CC[C@@H]2O>>CC[C@@H]1C[C@]1(C)C=O  357 ± 1  21 ± 1
C[C@]12C[C@H]1CC[C@@H]2O>>C[C@@H]1C[C@H]1CCC=O  373 ± 1  37 ± 1
C[C@]12C[C@H]1CC[C@@H]2O>>CC1=CCCCC1O  401 ± 2  -43 ± 1
CSC(=N)N=O.O=C1OCCS1>>CS/C(N)=N/OC1CSC(=O)O1  160 ± 9  -171 ± 4
C[C@H](CO)[C@@H]1C=N1>>C[C@@H]1CO[C@@H]2N[C@@H]21  189 ± 2  -78 ± 2
C[C@H](CO)[C@@H]1C=N1>>CC(CO)CC#N  192 ± 9  -187 ± 2
C[C@H](CO)[C@@H]1C=N1>>CC1CN=COC1  287 ± 2  -168 ± 2
C[C@H](CO)[C@@H]1C=N1>>C=O.CCC1C=N1  404 ± 2  87 ± 2
BCC(=C=S)SN>>BC/C(=C\[S-])[S+]=N  190 ± 9  51 ± 2
BCC(=C=S)SN>>N=[S+][BH2-]CC=C=S  297 ± 2  82 ± 2
CCC(CN=N)SCN>>C=N.CCC(S)CN=N  202 ± 3  103 ± 3
CCC(CN=N)SCN>>CCC(=S)CN=N.CN  237 ± 3  88 ± 3
CCC(CN=N)SCN>>CCC(C=[N+]=[N-])SCN.[H][H]  242 ± 3  124 ± 3
CCN[Si](C)(O)[SiH2]C>>C.CCN[Si](=O)[SiH2]C  267 ± 2  119 ± 2
CCN[Si](C)(O)[SiH2]C>>C=C.C[SiH2][Si](C)(N)O  321 ± 2  76 ± 2
CCN[Si](C)(O)[SiH2]C>>C.CC/N=[Si](\O)[SiH2]C  324 ± 2  180 ± 2
C=C=C1/C(=C/P)C[C@H](C)[C@H]1S>>C=C=C1[C@H](S)[C@@H](C)C[C@@]12CP2  178 ± 3  -4 ± 3
C=C=C1/C(=C/P)C[C@H](C)[C@H]1S>>C=C=C(C=S)/C(=C/P)CCC  322 ± 3  71 ± 3